Isomers by computed energy, kJ/mol (electronic energies, gas phase; best shapes found)

CCC/C(CBr)=C(/C)C#N < [C-]#[N+]/C(C)=C(/CBr)CCC < CC/C=C(/CBr)C(C)=C=N < CC(=C=N)[C@@]1(CBr)C[C@@H]1C < CC1=C(CBr)CC(C)N[C]1
0, 90 ± 3, 110 ± 3, 138 ± 3, 143 ± 3

---

C[C@@]1(F)C=CO[C@@H](N)C1 < CC(F)(CC=N)CC=O < CC(C)(F)/C=C\OC=N < CC(F)(/C=C\O)CC=N
0, 38 ± 3, 66 ± 3, 70 ± 3

---

C[C@@H](N)CC(=O)[C@@](N)(Cl)CS < C[C@@H](N)C[C@@]1(O)SC[C@]1(N)Cl < C[C@@H]1C[C@](O)([C@@](N)(Cl)CS)N1
0, 23 ± 3, 58 ± 3

---

CC(=O)C(=S)C#CBr < C=C(O)C(=S)C#CBr < CC1=[O+]C(Br)=C=C1[S-] < CC(=O)C1=C=C(Br)S1
0, 9 ± 2, 136 ± 9, 211 ± 9